Hydrogen shift: 6 computed examples (gas phase, electronic energies; closed-shell steps only; from a machine-learned potential)

(barrier, reaction energy; kJ/mol)
- F[C@@H]1CC[C@H]2CSC=C21 → FC1CCC2=C1[CH-][SH+]C2: 258 ± 3, +217 ± 3
- C=C(F)C1CON=C1N → C=C(F)C1=C(N)[N-][OH+]C1: 280 ± 3, +215 ± 3
- BC1=NSC(C)(C)C1 → BC1=CC(C)(C)[SH+][N-]1: 220 ± 3, +170 ± 2
- C=C1COC(F)=C1CF → C=C1[CH-][O+]=C(F)C1CF: 335 ± 3, +198 ± 9
- ClC#CB1CCCS1 → ClC#C[BH-]1CCC=[S+]1: 283 ± 2, +154 ± 2
- CC[C@@H]1C[C@@H](C)N(C)O1 → CC[C-]1CC(C)[NH+](C)O1: 312 ± 3, +300 ± 3